Calculated reaction path (gas phase, electronic energies; ±3 kJ/mol)

CCOC(CC)(CO)ON → C/C=C(\CO)OCC.NO

Start (Å)
C 1.843 0.913 1.670
C 0.343 1.089 1.539
O -0.135 1.101 0.192
C -0.148 -0.099 -0.531
C -0.616 -1.319 0.248
C -2.037 -1.197 0.782
C -1.013 0.197 -1.748
O -0.964 -0.865 -2.678
O 1.173 -0.469 -0.962
N 1.876 0.577 -1.635
H 2.121 1.012 2.720
H 2.168 -0.058 1.311
H 2.374 1.681 1.108
H -0.183 0.328 2.117
H 0.045 2.060 1.929
H 0.095 -1.503 1.053
H -0.544 -2.172 -0.424
H -2.189 -0.259 1.313
H -2.765 -1.246 -0.025
H -2.252 -2.014 1.469
H -0.682 1.139 -2.193
H -2.047 0.327 -1.440
H -0.070 -1.219 -2.649
H 1.441 0.675 -2.550
H 1.648 1.428 -1.126

Saddle point (Å), 239 kJ/mol above the start
C 1.926 0.911 1.476
C 0.546 1.465 1.742
O -0.216 1.559 0.519
C -0.790 0.508 -0.004
C -0.782 -0.802 0.564
C -1.990 -1.691 0.303
C -1.534 0.850 -1.270
O -1.383 -0.113 -2.268
O 0.934 -0.694 -1.230
N 2.132 -0.974 -1.923
H 2.485 0.888 2.410
H 1.879 -0.090 1.053
H 2.455 1.550 0.771
H -0.010 0.873 2.467
H 0.589 2.492 2.092
H -0.445 -0.826 1.596
H 0.150 -1.191 -0.095
H -2.862 -1.353 0.864
H -2.239 -1.708 -0.753
H -1.764 -2.708 0.617
H -1.197 1.842 -1.584
H -2.597 0.920 -1.014
H -0.455 -0.440 -2.143
H 1.912 -0.991 -2.916
H 2.739 -0.169 -1.783

Product (Å), +66 kJ/mol from the start
C 1.755 1.246 1.717
C 0.346 1.800 1.803
O -0.306 1.825 0.540
C -0.896 0.679 0.086
C -0.869 -0.515 0.698
C -1.592 -1.728 0.191
C -1.600 0.959 -1.222
O -1.183 0.138 -2.298
O 1.490 -0.667 -1.555
N 1.470 -2.088 -1.797
H 2.240 1.326 2.690
H 1.768 0.200 1.419
H 2.336 1.816 0.994
H -0.262 1.247 2.523
H 0.377 2.841 2.116
H -0.326 -0.627 1.626
H 1.032 -0.601 -0.708
H -2.254 -2.122 0.963
H -2.180 -1.505 -0.694
H -0.890 -2.521 -0.072
H -1.448 2.015 -1.450
H -2.669 0.789 -1.108
H -0.219 0.085 -2.278
H 0.933 -2.189 -2.653
H 2.431 -2.296 -2.043

Bond lengths, start to saddle to product (Å; atoms in order): C4–O9 1.44, 2.43, 3.19; C5–H17 1.09, 1.20, 2.37; O9–H17 2.48, 1.47, 0.97